Isomers by computed energy, kcal/mol (gas phase, no zero-point energy; best shapes found; machine-learned potential, ±0.6 kcal/mol)

isomer,energy
CC1=CC=C(C)C(=N)OC1,0.0
CC1=COC(=N)C(C)C=C1,0.6
C[C@H](C#N)/C=C\[C@H](C)C=O,1.2
CC1=CC=CC(=N)OC1C,1.2
C/C(C=O)=C/[C@H]1C(=N)[C@@H]1C,34.1

isomer,energy
C[C@H]1CC(=O)[C@@H](C)S1,0.0
CC1SCCCC1=O,0.3
C=CCC(=O)C(C)S,20.8
C=CC[C@]1(O)S[C@H]1C,27.6
C=CC/C(O)=C(\C)S,27.7

isomer,energy
C=N/C(C)=C(\C)C=S,0.0
C=C(C=S)/C(C)=N/C,2.8
CC1=C(C=S)CN1C,9.3

isomer,energy
CCC1NNCC1(C)C,0.0
CC/C=N\NCC(C)C,8.1
C=NNC(CC)C(C)C,9.6

isomer,energy
C=C(C)C/C=C(/C)S,0.0
CC(=S)[C@@H]1C[C@@H](C)C1,2.4
C[C@H]1C[C@H]2[C@@H]1S[C@@H]2C,4.5

isomer,energy
COCC(=N)/N=C(/C)CO,0.0
COCC1=NC(C)CON1,29.8
C=C(C)/N=C(/COC)NO,39.5
COCC1(NO)CC(C)=N1,45.0